Easiest reactions found, calculated (gas phase, no zero-point energy; products apart; closed-shell steps only)

Reactions of CN=C=C(C)C1=NC=CNC1
  CN=C=C(C)C1CN=CC=N1   barrier 52 ± 1 kcal/mol; ΔE = +9 ± 1 kcal/mol  ([1,5] hydrogen shift)
  C=C(/N=C\C=N)C(C)=C=NC   barrier 56 ± 1 kcal/mol; ΔE = +19 ± 1 kcal/mol  (ring opening)
  CN=C=C(C)C1=CNCC=N1   barrier 57 ± 1 kcal/mol; ΔE = +6 ± 1 kcal/mol  ([1,5] hydrogen shift)


Reactions of C=C(C(=S)Br)C(C)C=O
  CC(C=O)C1=C(Br)SC1   barrier 34 ± 1 kcal/mol; ΔE = +4 ± 1 kcal/mol  (ring closure (ring of 4))
  C[C@H]1C2=C(Br)S[C@@H]1OC2   barrier 46 ± 1 kcal/mol; ΔE = +39 ± 1 kcal/mol
  CC1=C(C(=S)Br)COC1   barrier 48 ± 1 kcal/mol; ΔE = -2 ± 1 kcal/mol
  C=C(C(=[SH+])Br)/C(C)=C\[O-]   barrier 52 ± 2 kcal/mol; ΔE = +46 ± 2 kcal/mol  ([1,4] hydrogen shift)
  C[C@H]1C2=C(Br)SO[C@@H]1C2   barrier 66 ± 1 kcal/mol; ΔE = +55 ± 1 kcal/mol
  C=C(C(=S)Br)/C(C)=C\O   barrier 72 ± 1 kcal/mol; ΔE = +5 ± 1 kcal/mol  ([1,3] hydrogen shift)


Reactions of C=C(C)[C@@H]1C[C@H](O)C1
  CC1(C)O[C@@H]2C[C@H]1C2   barrier 61 ± 1 kcal/mol; ΔE = -1 ± 1 kcal/mol
  C=C(C)C1C=CC1.O   barrier 75 ± 1 kcal/mol; ΔE = +19 ± 1 kcal/mol  (loss of water)
  C=C(C)C(C)CC=O   barrier 77 ± 1 kcal/mol; ΔE = -12 ± 1 kcal/mol
  C[C@H]1CO[C@@H]2C[C@H]1C2   barrier 89 ± 1 kcal/mol; ΔE = -2 ± 1 kcal/mol